Calculated start, saddle point and product (gas phase, no zero-point energy; from a machine-learned potential, ±0.02 eV)

CCC(Cl)C(=S)PO → CCC(Cl)/C(S)=P\O ([1,3] hydrogen shift)

Start (Å)
C 1.2 -1.1 -1.8
C 0.3 -1.2 -0.6
C 0.1 0.1 0.1
Cl 1.6 0.7 0.8
C -0.9 0.0 1.3
S -1.3 -1.3 2.1
P -1.7 1.6 1.8
O -1.0 2.7 0.9
H 0.9 -0.3 -2.5
H 1.3 -2.0 -2.4
H 2.2 -0.8 -1.5
H 0.7 -2.0 0.1
H -0.7 -1.6 -0.9
H -0.2 0.9 -0.6
H -0.9 1.7 2.9
H -1.7 3.3 0.5

Saddle point (Å), 1.37 eV above the start
C 1.0 -1.2 -1.9
C 0.2 -1.1 -0.6
C 0.4 0.2 0.1
Cl 2.1 0.3 0.7
C -0.5 0.3 1.3
S -0.8 -0.8 2.5
P -1.7 1.6 1.6
O -1.0 3.0 1.1
H 0.7 -0.4 -2.6
H 0.8 -2.2 -2.4
H 2.1 -1.2 -1.7
H 0.4 -2.0 0.0
H -0.9 -1.2 -0.9
H 0.3 1.0 -0.6
H -1.7 0.6 2.9
H -1.7 3.6 0.7

Product (Å), -0.15 eV from the start
C 1.1 -1.1 -1.8
C 0.2 -1.0 -0.6
C 0.3 0.3 0.2
Cl 2.0 0.4 0.9
C -0.6 0.4 1.3
S -0.7 -0.9 2.5
P -1.7 1.8 1.5
O -1.2 2.7 0.2
H 0.9 -0.3 -2.5
H 0.9 -2.1 -2.3
H 2.1 -1.1 -1.5
H 0.4 -1.9 0.1
H -0.9 -1.1 -0.9
H 0.3 1.1 -0.5
H -1.7 -0.3 3.2
H -1.7 3.6 0.2

Changing bonds at start, saddle and product (Å; atoms numbered as listed): P7-H15 1.41, 1.63, 2.74; S6-H15 3.15, 1.78, 1.34